Lowest calculated barriers found (electronic energies, gas phase; reactants and products apart; closed-shell steps only; ±0.6 kcal/mol)

reaction, barrier, reaction energy (kcal/mol)
C[C@@](F)(Cl)[C@@](C)(N)ON>>C=C(F)C(C)(N)ON.Cl  52.1  +21.9
C[C@@](F)(Cl)[C@@](C)(N)ON>>C[C@]1(N)C[C@@]1(F)Cl.NO  71.8  +37.0
C[C@@](F)(Cl)[C@@](C)(N)ON>>CC(C)(N)C(F)(Cl)ON  100.7  -1.3
CO[C@H](PSC)[C@H](C#N)CBr>>CO.CS/P=C/C(C#N)CBr  46.2  +12.9
CO[C@H](PSC)[C@H](C#N)CBr>>CO.CS/P=C\C(C#N)CBr  48.0  +11.3
CO[C@H](PSC)[C@H](C#N)CBr>>CO[C@H]1[C@@H](CBr)[C]NP1SC  63.8  +22.8
C=CC1(CBr)CN1CC>>C/C=N\C/C(=C\C)CBr  31.4  -15.7
C=CC1(CBr)CN1CC>>C=C[C-](CBr)[N+](=C)CC  37.9  +11.9
C=CC1(CBr)CN1CC>>C/C=C(\CBr)C/N=C/C  50.5  -19.2
C=CC1(CBr)CN1CC>>C=C/C(=C\Br)CNCC  62.5  -9.4
C=CC1(CBr)CN1CC>>C=[C-]C1(CBr)C[NH+]1CC  68.8  +65.6
C=CC1(CBr)CN1CC>>C=NC/C(=C\CC)CBr  76.0  -12.9
C=C=C(NC)/C(C)=N\C>>C=C/C(NC)=C(/C)N=C  25.4  -11.8
C=C=C(NC)/C(C)=N\C>>C=NC1(C)C(C)=C1NC  47.3  +13.2
C=C[C@H](C)[C@@H](Br)CC>>Br.C=C/C(C)=C\CC  50.2  +17.0
C=C[C@H](C)[C@@H](Br)CC>>C/C=C/Br.C/C=C/C  60.8  +24.3
C=C[C@H](C)[C@@H](Br)CC>>C[C@H]1[C@H](C)[C@@H](Br)[C@@H]1C  93.3  -2.5
C=C[C@H](C)[C@@H](Br)CC>>C[C@H]1CC[C@@H](C)[C@@H]1Br  104.1  -18.5
COC(C)N=N.CSC(C)(F)S>>CO[C@H](C)NNS[C@@](C)(F)SC  25.0  -10.1